Calculated reactions, lowest barriers found (gas phase, no zero-point energy; products apart; machine-learned potential, ±0.6 kcal/mol)

**CC1=C(C(=O)F)NC1**
1. C=C(C)C(=N)C(=O)F; ΔE -13.5 kcal/mol, Ea = 31.1 kcal/mol
2. C=C1CNC1=C=O.F; ΔE 41.0 kcal/mol, Ea = 65.3 kcal/mol
3. CC1=CN/C1=C(\O)F; ΔE 27.5 kcal/mol, Ea = 80.5 kcal/mol